Loss of methanethiol, calculated (electronic energies, gas phase; products apart; closed-shell steps only)

barrier, reaction energy in kcal/mol
CS[C@@H](O)[C@@H](O)CCF → CS.O=CC(O)CCF: 47.8 ± 0.6, 14.6 ± 0.6
CS[C@@H](O)[C@@H](C)O → CC(O)C=O.CS: 50.1 ± 0.5, 15.9 ± 0.5
CS[C@@H](O)[C@H](C)O → CC(O)C=O.CS: 50.9 ± 0.5, 15.4 ± 0.5
C#CCC[C@@H](O)[C@H](O)SC → C#CCCC(O)C=O.CS: 51.8 ± 0.7, 15.1 ± 0.7
CSC(P)C(=O)Br → CS.O=C(Br)C=P: 55.1 ± 0.5, 22.4 ± 0.5
C/C=C(/SC)C(O)C(C)C → CC=C=C(O)C(C)C.CS: 90.7 ± 2.1, 33.1 ± 0.7